Computed reactions and their energies (gas phase, no zero-point energy; relative to separate molecules; products apart, ions in contact; closed-shell steps only; ±0.03 eV)

reactant: C=CC(O)/C(=C/C)CNC
product: C/C=C1\CN(C)[C@@H](C)[C@H]1O
reaction energy: -0.75 eV

reactant: C=CC(O)/C(=C/C)CNC
product: CNC[C@@]12[C@H](C)C[C@@H]1[C@@H]2O
reaction energy: +0.53 eV

reactant: C=CC(O)/C(=C/C)CNC
product: C/C=C\CNC.C=CC=O
reaction energy: +0.64 eV

reactant: C/N=C(\S)NS.C=NC(=S)C=N
product: C=NC(=S)C(N)N(C)C(=S)NS
reaction energy: -1.21 eV

reactant: C/N=C(\S)NS.C=NC(=S)C=N
product: C=N[C@@H](C=N)S[C@](S)(N=C)NS
reaction energy: -0.01 eV

reactant: C/N=C(\S)NS.C=NC(=S)C=N
product: CN1SC(C=N)=NCC1(S)NS
reaction energy: -0.76 eV

reactant: C/N=C(\S)NS.C=NC(=S)C=N
product: C=NC(S)(CNC(=S)C=N)NS
reaction energy: -1.21 eV

reactant: Cl/C=C1/CCS1.O=C[SiH]1NN1
product: O[C@@H]([C@@H](Cl)C1=CCS1)[SiH]1NN1
reaction energy: -0.93 eV

reactant: Cl/C=C1/CCS1.O=C[SiH]1NN1
product: S=C1CCO[C@@H]([SiH]2NN2)[C@@H]1Cl
reaction energy: -1.36 eV

reactant: CO[C@@](N)(/C=C\O)[C@@H](C)CO
product: CCCO.CO/C(N)=C\C=O
reaction energy: +0.43 eV

reactant: CO[C@@](N)(/C=C\O)[C@@H](C)CO
product: C=C(C)C(N)(/C=C\O)OC.O
reaction energy: +0.43 eV

reactant: CO[C@@](N)(/C=C\O)[C@@H](C)CO
product: C=O.CCC(N)(/C=C\O)OC
reaction energy: +1.04 eV

reactant: CC(=O)C(C)CCl
product: C=C(C)C(C)=O.Cl
reaction energy: +0.66 eV

reactant: CC(=O)C(C)CCl
product: C/C(O)=C(\C)CCl
reaction energy: +0.43 eV

reactant: CC(=O)C(C)CCl
product: C=C(O)C(C)CCl
reaction energy: +0.49 eV

reactant: CC(=O)C(C)CCl
product: CCC(Cl)C(C)=O
reaction energy: +0.04 eV

reactant: CC(=O)C(C)CCl
product: C=CCCl.CC=O
reaction energy: +1.38 eV

reactant: CC(=O)C(C)CCl
product: C/C=C\Cl.C[C]O
reaction energy: +3.49 eV

reactant: CC(=O)C(C)CCl
product: C/C=C\Cl.CC=O
reaction energy: +1.28 eV

reactant: CC(=O)C(C)CCl
product: C.CC(=C=O)CCl
reaction energy: +1.17 eV

reactant: CCC(C)(Br)N(C)C
product: CN(C)C(C)(C)CBr
reaction energy: +0.43 eV

reactant: CCC(C)(Br)N(C)C
product: C=C(CC)[NH+](C)C.[Br-]
reaction energy: +0.52 eV